Calculated reaction path (gas phase, no zero-point energy; ±2 kJ/mol)

Nc1ccco1.[Br-] → N/C([O-])=C/C=C/Br

Reactant (Å):
C 1.1 0.8 -0.5
C 1.2 -0.5 0.3
C -0.1 -0.9 0.4
O -1.0 -0.0 -0.1
C -0.2 1.0 -0.6
N -0.6 -2.1 1.0
H 1.9 1.4 -0.8
H 2.1 -1.0 0.6
H -0.8 1.8 -1.1
H -1.5 -1.8 1.5
H 0.0 -2.5 1.6
Br -1.6 4.1 -2.1

Transition state (Å), 182 kJ/mol above it:
C 0.9 0.9 -0.5
C 0.9 -0.4 0.2
C -0.4 -0.9 0.4
O -1.4 -0.2 -0.1
C -0.3 1.4 -0.9
N -0.7 -2.1 1.0
H 1.8 1.4 -0.7
H 1.8 -0.9 0.5
H -1.2 1.7 -1.2
H -1.6 -2.0 1.4
H -0.0 -2.3 1.8
Br 0.4 3.5 -1.9

Product (Å), at +91 kJ/mol:
C 0.9 0.9 -0.5
C 0.7 -0.3 0.1
C -0.6 -0.8 0.3
O -1.7 -0.4 -0.0
C -0.0 1.8 -1.0
N -0.7 -2.1 1.0
H 1.9 1.3 -0.6
H 1.5 -0.9 0.5
H -1.1 1.7 -1.1
H -1.6 -2.2 1.4
H 0.1 -2.2 1.7
Br 0.6 3.4 -1.8

Bond lengths, start to saddle to product (Å; atoms in order): O4–C5 1.38, 2.06, 2.91; C5–Br12 3.65, 2.46, 1.92


[OH-].c1ccc(-c2ccco2)cc1 → O.[c-]1ccoc1-c1ccccc1 (hydrogen transfer between molecules)

Reactant (Å):
C -0.1 3.2 -0.8
C -0.7 1.9 -0.3
C 0.4 1.0 -0.3
O 1.5 1.6 -0.8
C 1.2 2.9 -1.0
C 0.4 -0.4 -0.0
C 1.6 -1.1 -0.2
C 1.6 -2.5 0.1
C 0.5 -3.1 0.6
C -0.7 -2.4 0.8
C -0.7 -1.0 0.5
H -0.6 4.1 -0.9
H -1.7 1.7 0.0
H 2.0 3.5 -1.4
H 2.5 -0.6 -0.6
H 2.6 -3.0 -0.0
H 0.5 -4.1 0.9
H -1.6 -2.9 1.2
H -1.7 -0.4 0.6
O -3.1 0.8 0.7
H -4.1 0.8 0.8

Transition state (Å), 23 kJ/mol above it:
C -0.1 3.1 -0.7
C -0.7 1.9 -0.2
C 0.3 1.0 -0.3
O 1.5 1.6 -0.9
C 1.1 2.9 -1.1
C 0.4 -0.4 0.0
C 1.6 -1.1 -0.2
C 1.6 -2.5 0.1
C 0.5 -3.1 0.7
C -0.6 -2.4 0.9
C -0.7 -1.1 0.5
H -0.6 4.1 -0.8
H -2.0 1.6 0.3
H 1.9 3.5 -1.5
H 2.4 -0.6 -0.6
H 2.6 -3.0 -0.0
H 0.6 -4.2 0.9
H -1.5 -2.9 1.3
H -1.6 -0.5 0.7
O -3.1 1.2 0.7
H -3.7 1.3 0.0

Product (Å), at +12 kJ/mol:
C -0.1 3.1 -0.7
C -0.7 1.9 -0.2
C 0.3 1.0 -0.3
O 1.5 1.5 -0.9
C 1.2 2.8 -1.1
C 0.4 -0.4 -0.0
C 1.6 -1.1 -0.2
C 1.7 -2.5 0.1
C 0.6 -3.2 0.6
C -0.6 -2.4 0.9
C -0.7 -1.1 0.5
H -0.6 4.1 -0.8
H -2.4 1.6 0.5
H 2.0 3.4 -1.5
H 2.5 -0.6 -0.6
H 2.6 -3.0 -0.1
H 0.7 -4.2 0.9
H -1.5 -3.0 1.3
H -1.6 -0.5 0.7
O -3.3 1.4 0.8
H -3.8 1.5 0.0

Bond lengths, start to saddle to product (Å; atoms in order): C2–H13 1.10, 1.38, 1.80; H13–O20 1.83, 1.24, 1.02